Easiest reactions found, calculated (electronic energies, gas phase; reactants and products apart; closed-shell steps only; machine-learned potential)

From C#C/C(O)=C(/C)Br
- C#CC(=O)C(C)Br: barrier 262 ± 2 kJ/mol; ΔE = -30 ± 2 kJ/mol
- C=C1O/C1=C(\C)Br: barrier 291 ± 2 kJ/mol; ΔE = 69 ± 2 kJ/mol
- CC(Br)=C=C=CO: barrier 331 ± 2 kJ/mol; ΔE = 30 ± 2 kJ/mol
- C#C/C(Br)=C(/C)O: barrier 370 ± 2 kJ/mol; ΔE = -20 ± 2 kJ/mol


From CSC(=O)C=O.OCC12[CH-][S+]1O2
- CSC(=O)[C@H](O)[C@@H]1SO/C1=C/O: barrier 128 ± 4 kJ/mol; ΔE = -88 ± 4 kJ/mol


From CC(=O)[C@H]1CCCC[C@H]1N
- C/C(O)=C/CCCCC=N: barrier 207 ± 3 kJ/mol; ΔE = 117 ± 3 kJ/mol
- C/C(O)=C/CCC/C=C/N: barrier 244 ± 3 kJ/mol; ΔE = 123 ± 3 kJ/mol
- C/C([O-])=C1/CCCCC1[NH3+]: barrier 309 ± 3 kJ/mol; ΔE = 252 ± 3 kJ/mol
- C=C(O)[C@H]1CCCC[C@H]1N: barrier 316 ± 3 kJ/mol; ΔE = 55 ± 3 kJ/mol
- C/C(O)=C1/CCCCC1N: barrier 326 ± 3 kJ/mol; ΔE = 50 ± 3 kJ/mol
- CC(=O)CCCCCC=N: barrier 414 ± 3 kJ/mol; ΔE = 75 ± 3 kJ/mol
- CCCCC(C=N)C(C)=O: barrier 452 ± 3 kJ/mol; ΔE = 72 ± 3 kJ/mol


From CN1NCC(C)(F)S1
- CC(F)=S.[CH2-]/[NH+]=N\C: barrier 167 ± 2 kJ/mol; ΔE = 150 ± 2 kJ/mol
- CC1=CNN(C)S1.F: barrier 240 ± 2 kJ/mol; ΔE = 52 ± 2 kJ/mol
- C=C(F)CNN(C)S: barrier 287 ± 9 kJ/mol; ΔE = 93 ± 2 kJ/mol
- C=NSC(C)(F)CN: barrier 307 ± 2 kJ/mol; ΔE = -44 ± 2 kJ/mol


From CNCC(O)(CO)CCN
- CNC/C(=C\O)CCN.O: barrier 328 ± 3 kJ/mol; ΔE = 52 ± 3 kJ/mol
- C=O.CNCC(O)CCN: barrier 451 ± 3 kJ/mol; ΔE = 98 ± 3 kJ/mol


From CCSCCO.FC(F)=C1NO1
- CCSCCOC(F)(F)C1NO1: barrier 159 ± 4 kJ/mol; ΔE = -207 ± 4 kJ/mol


From N[Si@H]1O[C@]1(Cl)C(=O)O
- N[SiH](O)OC(Cl)=C=O: barrier 90 ± 2 kJ/mol; ΔE = -78 ± 2 kJ/mol
- N[SiH](Cl)C(=O)C(=O)O: barrier 126 ± 2 kJ/mol; ΔE = -110 ± 2 kJ/mol


From C=C(C)/C(=C(/N)Cl)C(C)(C)O
- C=C(C)C(=C=N)C(C)(C)O.Cl: barrier 168 ± 3 kJ/mol; ΔE = 82 ± 3 kJ/mol
- CC(C)=C=C(N)Cl.CC(C)=O: barrier 224 ± 3 kJ/mol; ΔE = 96 ± 3 kJ/mol
- C.C=C(C)/C(C(=N)Cl)=C(/C)O: barrier 259 ± 3 kJ/mol; ΔE = 44 ± 3 kJ/mol
- CC1(C)OC(C)(C)C1=C(N)Cl: barrier 261 ± 3 kJ/mol; ΔE = 6 ± 3 kJ/mol
- C=C(C)/C=C(/N)Cl.CC(C)=O: barrier 372 ± 3 kJ/mol; ΔE = 36 ± 3 kJ/mol
- C.C=C(C)/C(C(C)=O)=C(/N)Cl: barrier 374 ± 3 kJ/mol; ΔE = -10 ± 3 kJ/mol


From C1=NSCN1.CC1=NNC1F
- CC1=NN([C@H]2NCSN2)[C@H]1F: barrier 173 ± 3 kJ/mol; ΔE = -39 ± 3 kJ/mol


From CC1=C2CC12OC#CC(N)=O
- CC1(C(=C=O)C(N)=O)C2=C1C2: barrier 122 ± 4 kJ/mol; ΔE = -51 ± 3 kJ/mol
- C=C=C(C)[C]OC#CC(N)=O: barrier 146 ± 4 kJ/mol; ΔE = 66 ± 3 kJ/mol
- CC1=C=C1CC(=C=O)C(N)=O: barrier 181 ± 3 kJ/mol; ΔE = -181 ± 3 kJ/mol
- CC1=C2CC12OC#CC(=N)O: barrier 199 ± 3 kJ/mol; ΔE = 54 ± 3 kJ/mol


From CC1CN=NS1.NO/C(Cl)=C\O
- C[C@H]1C=NN([C@H](O)[C@H](Cl)ON)S1: barrier 161 ± 4 kJ/mol; ΔE = -83 ± 4 kJ/mol


From C[Si@]1(O)C[C@@H]1S.F[C@@H]1C[C@H]2S[C@H]21
- C[Si@]1(O)C[C@H](S)[C@@H]2[C@@H](C[C@H]2F)S1: barrier 213 ± 9 kJ/mol; ΔE = -333 ± 4 kJ/mol